Computed reactions and their energies (electronic energies, gas phase; machine-learned potential, ±3 kJ/mol)

CP/[C:3](=C/[NH2:4])C(N)[C:2](C)=[CH2:1]>>CP[C@@:3]1(C=[NH:4])[C@@H](N)[C:2]1(C)[CH3:1]
broken N4–H5; formed C1–H5, C2–C3
ΔE = 36 kJ/mol

CP/C(=C/[NH2:4])[CH:3](N)[C:2](C)=[CH2:1]>>CP/C(C=[NH:4])=[C:3](\N)[CH:2](C)[CH3:1]
broken C3–H5, N4–H6; formed C1–H6, C2–H5
ΔE = -35 kJ/mol